Loss of methane: 18 computed examples (gas phase, no zero-point energy; products apart, ions in contact; closed-shell steps only; machine-learned potential)

(barrier, reaction energy; kJ/mol)
CCN[Si](C)(O)OC | C.CCN[Si](=O)OC | 252 ± 2 | 140 ± 2
CNCN(CN)C(=S)C(C)=O | C.CN1CN(CN)C(=S)C1=O | 297 ± 3 | -47 ± 3
C=C[C@@]1(C)C=CC[C@@H]1C#N | C.C=CC1=CC=CC1C#N | 300 ± 9 | 60 ± 3
CC1=NC(C)(N)CN1 | C.CC1=NCC(N)=N1 | 304 ± 2 | 29 ± 2
CCN[Si](C)(O)OC | C.CC/N=[Si](/O)OC | 327 ± 2 | 223 ± 2
CSC1(C)CC=CN1 | C.CSC1=NC=CC1 | 331 ± 9 | 30 ± 2
CC/C=C(/CC)C(C)CC | C.C=C/C(CC)=C(/C)CC | 344 ± 9 | 71 ± 2
COC(=O)/C=C/NC(C)=O | C.COC(=O)/C=C/N=C=O | 367 ± 3 | 76 ± 3
CS[C@@](F)(C(C)=O)[C@H](C)N | C.CS[C@@]1(F)C(=O)N[C@H]1C | 376 ± 3 | 46 ± 3
COCC(F)(O[SiH2]C)C(C)C | C.C[SiH2]OC(F)(C=O)C(C)C | 377 ± 9 | 9 ± 3
COC(C)(N)C=C(C)C | C.COC(=N)C=C(C)C | 387 ± 3 | 17 ± 3
C=C(CCC)OC(C)OC | C.C=C(CCC)OC(C)=O | 392 ± 9 | -58 ± 2
COCC1C=C[NH+]=C1F | C.O=CC1C=C[NH+]=C1F | 394 ± 9 | 37 ± 3
C=CC(=O)OC[Si](C)(C)C | C.C=CC(=O)OC[Si](=C)C | 406 ± 3 | 224 ± 3
CC(C)=CC(C)(O)NP | C.CC(C)=C/C(O)=N\P | 409 ± 3 | 16 ± 3
CC/C(=N\CS)NC(C)NO | C.CCC(/N=C/NO)=N\CS | 414 ± 3 | 75 ± 3
CN[C@@H](C)[C@H](P)Cl | C.CN/C=C(/P)Cl | 417 ± 2 | 49 ± 2
C[Si](C)(C)/C=C/C(=O)OCOC(F)(F)F | C.C[Si](C)=C=CC(=O)OCOC(F)(F)F | 418 ± 4 | 247 ± 4